Isomers by computed energy, kcal/mol (electronic energies, gas phase; best shapes found; ±0.6 kcal/mol)

CC(CS)OS(C)(=O)=O < CC1CSS(C)(=O)(O)O1 < C=S(=O)(O)OC(C)CS
0, 37, 47

CC(S)(Br)C(=O)F < C=C(S)C(O)(F)Br < C[C@@]1(S)O[C@]1(F)Br
0, 17, 30